Computed reactions, easiest found (electronic energies, gas phase; products apart; closed-shell steps only)

From CC#CCC(C)C[SiH3]
  C/C=C1/CC(C)C[SiH2]1   reaction energy -136 ± 2 kJ/mol, barrier 228 ± 2 kJ/mol
  C/C=C\[SiH3].C=C=CC   reaction energy 114 ± 2 kJ/mol, barrier 245 ± 2 kJ/mol
  C/C=C/[SiH3].C=C=CC   reaction energy 107 ± 2 kJ/mol, barrier 245 ± 2 kJ/mol
  C/C=C1\CC(C)C[SiH2]1   reaction energy -133 ± 2 kJ/mol, barrier 253 ± 2 kJ/mol
  C=C=CC.C=CC[SiH3]   reaction energy 115 ± 2 kJ/mol, barrier 260 ± 2 kJ/mol
  CC1=C([SiH3])CC(C)C1   reaction energy -126 ± 2 kJ/mol, barrier 297 ± 2 kJ/mol

From CSC[C@@H]1O[C@H]1[C@@H](C)CF
  CC(CF)C([O-])C1C[S+]1C   reaction energy 194 ± 3 kJ/mol, barrier 252 ± 3 kJ/mol
  CS/C=C\[C@@H](O)[C@@H](C)CF   reaction energy -42 ± 3 kJ/mol, barrier 259 ± 3 kJ/mol
  CSCCC(=O)C(C)CF   reaction energy -97 ± 3 kJ/mol, barrier 271 ± 9 kJ/mol
  CSCC(O)/C=C(\C)CF   reaction energy -37 ± 3 kJ/mol, barrier 277 ± 3 kJ/mol
  C=C(C)[C@@H]1O[C@H]1CSC.F   reaction energy 48 ± 3 kJ/mol, barrier 278 ± 3 kJ/mol
  CSCC(=O)CC(C)CF   reaction energy -101 ± 3 kJ/mol, barrier 282 ± 9 kJ/mol

From N/N=C1/[NH2+][BH2-]/C(=C/P)C1(O)Br
  N/[NH+]=C1/N[BH2-]/C(=C/P)C1(O)Br   reaction energy -21 ± 3 kJ/mol, barrier 241 ± 3 kJ/mol

From CCN(C)BB(C)CP
  CCN(C)BCB(C)P   reaction energy -88 ± 3 kJ/mol, barrier 145 ± 3 kJ/mol
  C=C.CNBB(C)CP   reaction energy 93 ± 3 kJ/mol, barrier 387 ± 3 kJ/mol